Computed reactions, easiest found (gas phase, electronic energies; relative to separate molecules; ±0.7 kcal/mol)

product, barrier, reaction energy (kcal/mol)

# CC#C/C=C\C#N.CNC
CC(=[C-]\[NH+](C)C)/C=C\C#N	53.9	17.0